Computed reactions, easiest found (electronic energies, gas phase; reactants and products apart; machine-learned potential, ±2 kJ/mol)

C/C=C/C(C)C.CS

| product | barrier (kJ/mol) | reaction energy (kJ/mol) |
|---|---|---|
| CCC(SC)C(C)C | 218 | -88 |
| CC(C)CC(C)CS | 361 | -96 |

C/C=C/[Si](C)(C)C.F

| product | barrier (kJ/mol) | reaction energy (kJ/mol) |
|---|---|---|
| C=CC.C[Si](C)(C)F | 142 | -147 |
| C.C/C=C/[Si](C)(C)F | 159 | -157 |
| CC(F)C[Si](C)(C)C | 173 | -62 |
| CCC(F)[Si](C)(C)C | 196 | -32 |

C/C=C/c1ccc(C)cc1.F

| product | barrier (kJ/mol) | reaction energy (kJ/mol) |
|---|---|---|
| Cc1ccc(CC(C)F)cc1 | 194 | -55 |
| CC1=CC/C(=C\C(C)F)C=C1 | 242 | +75 |
| C/C=C/C1=CC=C(C)C(F)C1 | 244 | +68 |